Easiest calculated reactions found for CC(=O)NCC=O, by partner (electronic energies, gas phase; relative to separate molecules)

barrier and reaction energy in eV
nitrone → CC(=O)NCC1OCN(C)O1   0.30 ± 0.03   -0.84 ± 0.03
hydrogen chloride → CC(O)(Cl)NCC=O   0.48 ± 0.02   0.21 ± 0.02
vinyl alcohol → CC(=O)NCC(O)CC=O   0.65 ± 0.03   -1.12 ± 0.03
ozone → CC(=O)NCC(=O)OOO   0.67 ± 0.09   -2.73 ± 0.03
hydrazoic acid → CC(O)(N=[N+]=[N-])NCC=O   1.00 ± 0.03   0.21 ± 0.03
N,N-dimethylvinylamine → CC(=O)N(CC=O)C(C)N(C)C   1.27 ± 0.04   -0.64 ± 0.04